Calculated reactions, lowest barriers found (gas phase, no zero-point energy; reactants and products apart; closed-shell steps only; machine-learned potential)

**C=C=C(N)OP(C)CC**

| product | reaction energy (kcal/mol) | barrier (kcal/mol) |
|---|---|---|
| C/C=P\C.C=CC(N)=O | -5.8 ± 0.6 | 32.5 ± 0.6 |
| C=CC(N)=O.C=PCC | -3.2 ± 0.6 | 34.9 ± 0.7 |
| C#CC(N)=O.CCPC | 11.8 ± 0.6 | 51.6 ± 2.1 |
| C=C=C=N.CCP(C)O | 19.7 ± 0.6 | 60.3 ± 0.6 |

* * *

**CC(CCl)NN.FC1(Cl)CCO1**

| product | reaction energy (kcal/mol) | barrier (kcal/mol) |
|---|---|---|
| C[C@H](CCl)N(N)[C@@](F)(Cl)CCO | -25.9 ± 0.8 | 60.0 ± 0.8 |